[1,3] shift of a group, calculated (gas phase, electronic energies; closed-shell steps only)

(barrier, reaction energy; kcal/mol)
- CSC(=O)CBr → COC(=S)CBr: 64 ± 1, 13 ± 1
- CS(=O)CC(=O)SCCl → [CH2-][S+](C)OC(=O)SCCl: 52 ± 1, 15 ± 1
- CCN1CC1=C=NC(=O)Br → CCN1CC1(C#N)C(=O)Br: 55 ± 1, -37 ± 1
- CS(=O)CC(=O)SCCl → CS(=O)CC(=S)OCCl: 62 ± 1, 12 ± 1
- CSC(=O)CC=O → C=C(OC=O)SC: 57 ± 1, 14 ± 1
- CC(=O)SCN → CC(=S)OCN: 40 ± 1, 8 ± 1
- Nc1ccc(CC(=O)SC[N+](=O)[O-])cc1 → Nc1ccc(CC(=O)S(=O)CN=O)cc1: 89 ± 2, 21 ± 1
- C=C1CC(C)C(=C)ON1 → C=C1CC(C)C(=O)CN1: 27 ± 2, -50 ± 1
- O=C(C[SiH3])SCS → [SiH3]CC(=S)OCS: 57 ± 1, 12 ± 1
- CC(=O)SCCl → CC(=S)OCCl: 63 ± 1, 12 ± 1